Computed reactions, easiest found (electronic energies, gas phase; reactants and products apart; closed-shell steps only; from a machine-learned potential)

reaction, reaction energy, barrier (kcal/mol)
Cl.O=C(F)Cc1ccncc1>>F.O=C(Cl)Cc1ccncc1,+2.8 ± 0.8,28.8 ± 0.8
Cl.O=C(F)Cc1ccncc1>>O=C(F)CC1(Cl)C=CN=CC1,+14.8 ± 0.8,49.9 ± 0.8
Cl.O=C(F)Cc1ccncc1>>O=C(F)C[C@H]1C=CN=C[C@@H]1Cl,+15.4 ± 0.8,61.2 ± 0.8
Cl.O=C(F)Cc1ccncc1>>Cc1ccncc1.O=C(F)Cl,+9.4 ± 0.8,75.7 ± 0.8
Cl.O=C(F)Cc1ccncc1>>ClCc1ccncc1.O[C]F,+56.5 ± 0.8,94.7 ± 0.8
C#[N+][O-].O=C(F)Cc1ccco1>>O=C(F)Cc1ccco1.[C-]#[N+]O,+14.7 ± 0.8,56.7 ± 0.8
C#[N+][O-].O=C(F)Cc1ccco1>>[O-][N+]1=COC1(F)Cc1ccco1,+13.2 ± 0.8,57.0 ± 0.8
C=C(C=O)C(C)(CCO)NC>>C/N=C(/C)CCO.C=C=CO,+42.1 ± 0.8,51.7 ± 0.8
C=C(C=O)C(C)(CCO)NC>>CN[C@]1(C)CCOC[C@H]1C=O,-8.7 ± 0.8,59.5 ± 0.8
C=C(C=O)C(C)(CCO)NC>>CN[C@]1(C)CCO[C@]1(C)C=O,-10.0 ± 0.8,60.0 ± 0.8
C=C(C=O)C(C)(CCO)NC>>CN1[C@](C)(C=O)[C@@]1(C)CCO,+10.1 ± 0.8,77.2 ± 0.8
C=C(C=O)C(C)(CCO)NC>>C=C(C=O)C(C)(C)NC.C=O,+19.2 ± 0.8,97.3 ± 0.8
C#CCC(=O)F.C=CC=C>>O=C(F)CC1=CCC=CC1,-62.0 ± 0.7,23.5 ± 0.7
C#CCC(=O)F.C=CC=C>>C=CC(C)C=C=CC(=O)F,-27.1 ± 0.7,31.7 ± 0.7
C#CCC(=O)F.C=CC=C>>C=C=CC/C=C/CC(=O)F,-25.5 ± 0.7,42.5 ± 0.7
CC(=O)O.N#CCC(=O)F>>CC(=O)OC(O)(F)CC#N,-7.3 ± 0.7,10.1 ± 0.7
CC(=O)O.N#CCC(=O)F>>CC(=O)OC(=N)CC(=O)F,-5.2 ± 0.7,20.2 ± 0.7
CC(=O)O.N#CCC(=O)F>>CC(O)(O)O/C(F)=C/C#N,+21.2 ± 0.7,36.8 ± 0.7
CC(=O)O.N#CCC(=O)F>>C=C(O)OC(O)(F)CC#N,+20.3 ± 0.7,38.3 ± 0.7
CC(=O)O.N#CCC(=O)F>>CC(O)(O)N=C=CC(=O)F,+19.5 ± 0.7,38.7 ± 0.7
CC(=O)O.N#CCC(=O)F>>C=C(O)OC(=N)CC(=O)F,+16.1 ± 0.7,44.4 ± 0.7
C=CO.O=C(F)COC(F)(F)F>>O=CCC(O)(F)COC(F)(F)F,-20.5 ± 0.8,16.7 ± 0.8
C=CO.O=C(F)COC(F)(F)F>>CC(O)O/C(F)=C\OC(F)(F)F,+2.4 ± 0.8,37.7 ± 0.8
C=CO.O=C(F)COC(F)(F)F>>C=C(F)OCC=O.OC(F)(F)F,+12.9 ± 0.8,62.5 ± 2.2
C=CO.O=C(F)COC(F)(F)F>>C=C(O)C(O)(F)COC(F)(F)F,-10.9 ± 0.8,76.4 ± 0.8
CC/C(S)=C\S.F/C=C1\OC1F>>CC/C(S)=C\SC(F)/C(O)=C/F,-46.6 ± 0.8,20.5 ± 0.8
CC/C(S)=C\S.F/C=C1\OC1F>>CC[C@](S)(C=S)[C@@H](F)[C@@H]1O[C@@H]1F,-37.0 ± 0.8,22.6 ± 0.8
CC/C(S)=C\S.F/C=C1\OC1F>>CCC(=S)[C@H](S)[C@@]1(CF)O[C@@H]1F,-41.2 ± 0.8,24.7 ± 0.9
CC/C(S)=C\S.F/C=C1\OC1F>>CC[C@](S)(C=S)[C@@]1(CF)O[C@@H]1F,-37.9 ± 0.8,25.9 ± 0.9
C[C@H]1N=CC=C[C@@H]1CCl>>CC1=NC=CCC1CCl,-3.5 ± 0.6,42.5 ± 0.6
C[C@H]1N=CC=C[C@@H]1CCl>>C/C=N/C=C\C=C/CCl,+15.6 ± 0.6,44.6 ± 0.6
C[C@H]1N=CC=C[C@@H]1CCl>>CC1NC=CC=C1CCl,-1.4 ± 0.6,45.6 ± 0.6
C[C@H]1N=CC=C[C@@H]1CCl>>C=C1C=CC=NC1C.Cl,+13.3 ± 0.6,59.0 ± 0.6
C[C@H]1N=CC=C[C@@H]1CCl>>C[C@@H]1C=CN=C[C@H]1CCl,+1.2 ± 0.6,60.9 ± 0.6
C[C@H]1N=CC=C[C@@H]1CCl>>CC1C=CC=CN1CCl,+2.8 ± 0.6,62.6 ± 0.7
C[C@H]1N=CC=C[C@@H]1CCl>>CC1=N[C@@H]2C[C@@H]2[C@@H]1CCl,+6.3 ± 0.6,69.4 ± 0.7
S=C=CN(S)S>>S=C(S)/C=N/S,-37.4 ± 0.5,27.0 ± 2.0
S=C=CN(S)S>>S.S=C1C=NS1,-8.6 ± 0.5,36.9 ± 0.4
S=C=CN(S)S>>C#CS.S=NS,+28.7 ± 2.0,41.9 ± 0.4
CS(=O)(=O)CC(=O)F.FB(F)F>>CS(=O)(=[OH+])/C=C(\F)O[B-](F)(F)F,+19.5 ± 0.8,51.1 ± 0.8
O=C(F)CCCl.O=CO>>O=COC(O)(F)CCCl,-1.8 ± 0.6,15.3 ± 0.7
O=C(F)CCCl.O=CO>>O=C(F)C(CCl)C(O)O,-0.7 ± 0.6,67.6 ± 0.6
CCO.NCCC(=O)F>>CCOC(O)(F)CCN,-9.2 ± 0.6,36.8 ± 0.6
CCO.NCCC(=O)F>>F.NCCC(=O)CCO,+1.2 ± 0.6,64.5 ± 0.6